Isomers by computed energy, kcal/mol (gas phase, electronic energies; best shapes found; machine-learned potential)

| isomer | energy |
|---|---|
| CC1CC=CN=C1Cl | 0.0 |
| CC1=C(Cl)N=CCC1 | 2.0 ± 0.6 |
| C[C@@H]1C=CC=N[C@H]1Cl | 3.4 ± 0.6 |
| C[C@@H]1C=CC=N[C@@H]1Cl | 3.6 ± 0.6 |
| CC1C=NC(Cl)=CC1 | 4.4 ± 0.6 |
| Cl[C@@]12C[C@@H]1CCC=N2 | 13.9 ± 0.6 |
| C[C@@H]1[C@@H]2CC=N[C@]12Cl | 14.4 ± 0.6 |

| isomer | energy |
|---|---|
| CC1=C[C@@H](C)C[C@H]1N | 0.0 |
| C/C(C=N)=C/C(C)C | 10.2 ± 0.6 |
| C[C@H]1C[C@H]2N[C@@]2(C)C1 | 10.6 ± 0.6 |
| C[C@@H]1C[C@@]2(C)[C@@H]1[C@H]2N | 31.0 ± 0.6 |

| isomer | energy |
|---|---|
| C[C@@H]1CCO[C@]1(C)NN | 0.0 |
| C/C(=N\N)C(C)CCO | 2.5 ± 0.6 |
| C/C(=N/N)C(C)CCO | 6.4 ± 0.6 |
| C=C(NN)C(C)CCO | 14.2 ± 0.6 |

| isomer | energy |
|---|---|
| C=C=C(NC)SC=C | 0.0 |
| CNC#CCCC=S | 1.1 ± 0.6 |
| C=C=C([N-]C)/[S+]=C\C | 39.5 ± 2.1 |